Computed reactions, easiest found (gas phase, no zero-point energy; relative to separate molecules; products apart, ions in contact; from a machine-learned potential)

From C[C@]1(N=O)N=NSC[C@@H]1O

| product | barrier (kcal/mol) | reaction energy (kcal/mol) | kind |
|---|---|---|---|
| CC1=NN=[S+]CC1O.[N-]=O | 20.1 ± 2.1 | 19.1 ± 2.1 | dissociation |
| CC(/N=N\SCC=O)=N\O | 31.6 ± 0.7 | -6.7 ± 0.7 |  |
| C=CO.Cc1nns[n+]1[O-] | 46.8 ± 0.7 | 3.3 ± 0.7 |  |

* * *

From C=CC(Br)=C=S.C[C@]1(N)C[C@@H]1F

| product | barrier (kcal/mol) | reaction energy (kcal/mol) | kind |
|---|---|---|---|
| C[C@]1(N)C[C@@]1(F)C/C=C(/Br)C=S | 54.0 ± 0.8 | -29.6 ± 0.8 | addition |
| C[C@@H](N[C@@]1(C)C[C@@H]1F)C(Br)=C=S | 56.7 ± 0.9 | -17.7 ± 0.9 | addition |

* * *

From C1CN=C2CCC2=N1

| product | barrier (kcal/mol) | reaction energy (kcal/mol) | kind |
|---|---|---|---|
| C=NC1=C(N=C)CC1 | 36.0 ± 0.6 | 18.1 ± 0.6 | ring opening |
| C1=NC2=C(CC2)NC1 | 52.0 ± 0.6 | 6.9 ± 0.6 | [1,5] hydrogen shift |
| C1=N[C@]23CC[C@H]2N3C1 | 70.4 ± 0.6 | 17.0 ± 0.6 |  |